Loss of formic acid: 6 computed examples (gas phase, electronic energies; products apart; ±0.6 kcal/mol)

(barrier, reaction energy; kcal/mol)
CC(CO)(CCl)OC=O → C/C(=C\O)CCl.O=CO: 51.1, 12.0
CC(CO)(CCl)OC=O → C=C(CO)CCl.O=CO: 45.7, 17.8
NN(O)[C@H](C=O)[C@H](F)NSCl → N/N=C/C(F)NSCl.O=CO: 36.7, -37.2
NCN(OC=O)C(N)O → N/C=N/C(N)O.O=CO: 48.6, -32.6
CC(CO)(CCl)OC=O → C/C(=C\Cl)CO.O=CO: 47.6, 16.0
NCN(OC=O)C(N)O → N/C=N\C(N)O.O=CO: 48.2, -34.5